Isomers, calculated energies in eV (electronic energies, gas phase; best shapes found; machine-learned potential, ±0.016 eV)

C=C1CC=C(C)/C1=C/C < C=C1CC=C(C)/C1=C\C < CC1=C2C(=CC1)CC2C < CC1=CCC2=C1C(C)C2
0.00, 0.09, 1.01, 1.02

---

CS[C@H]1CB[C@@H](O)CC1 < BCC(C/C=C/O)SC < C/[S+]=C1/C[BH2-]C(O)CC1
0.00, 0.67, 0.76